[R]CN(C)[N+](=O)[O-] ([1,3] shift of a group): calculated barriers for 22 substituents R (gas phase, electronic energies; closed-shell steps only; lowest routes found; machine-learned potential)

R = tert-butyl: CN(CC(C)(C)C)[N+](=O)[O-] → CO/[N+]([O-])=N/CC(C)(C)C

| R | barrier (kcal/mol) | reaction energy (kcal/mol) |
|---|---|---|
| methoxycarbonyl | 70.4 ± 0.7 | 14.6 ± 0.7 |
| trifluoromethoxy | 71.2 ± 0.8 | 15.3 ± 0.8 |
| phenoxy | 72.2 ± 0.9 | 15.3 ± 0.9 |
| ethyl | 70.2 ± 0.6 | 13.0 ± 0.6 |
| cyclopropyl | 70.7 ± 0.6 | 13.6 ± 0.6 |
| carbamoyl | 71.6 ± 0.6 | 12.3 ± 0.6 |
| chloro | 71.3 ± 0.5 | 15.8 ± 0.5 |
| benzyl | 71.8 ± 0.9 | 14.3 ± 0.9 |
| methoxy | 73.2 ± 0.6 | 15.0 ± 0.6 |
| H | 69.8 ± 0.4 | 12.5 ± 0.4 |
| hydroxy | 71.1 ± 0.5 | 15.2 ± 0.5 |
| trifluoromethyl | 68.7 ± 0.7 | 11.8 ± 0.7 |
| 4-(trifluoromethyl)phenyl | 70.1 ± 1.1 | 13.1 ± 1.1 |
| tert-butyl | 69.2 ± 0.7 | 12.1 ± 0.7 |
| aminomethyl | 70.7 ± 0.6 | 12.7 ± 0.6 |
| methyl | 70.2 ± 0.5 | 13.0 ± 0.5 |
| dimethylamino | 71.6 ± 0.6 | 14.5 ± 0.6 |
| bromo | 71.0 ± 0.5 | 15.5 ± 0.5 |
| 4-aminophenyl | 71.1 ± 0.9 | 14.2 ± 0.9 |
| methylsulfonyl | 68.5 ± 0.7 | 14.4 ± 0.7 |
| 4-fluorophenyl | 69.4 ± 0.9 | 12.6 ± 0.9 |
| oxiranyl | 70.7 ± 0.6 | 13.5 ± 0.6 |